Computed reactions, easiest found (gas phase, electronic energies; products apart, ions in contact; closed-shell steps only; from a machine-learned potential)

reaction, barrier, reaction energy (kJ/mol)
C[NH+](C)C(C)(C)CO -> CC(C)=CO.C[NH2+]C | 234 ± 2 | 48 ± 2
C[NH+](C)C(C)(C)CO -> CNC(C)(C)C[OH+]C | 322 ± 2 | 180 ± 2
C[NH+](C)C(C)(C)CO -> CC(C)=[N+](C)C.CO | 371 ± 2 | 43 ± 2
C[NH+](C)C(C)(C)CO -> C.C=[NH+]C(C)(C)CO | 373 ± 9 | 69 ± 2
C[NH+](C)C(C)(C)CO -> C[NH+](C)C(C)(C)C=O.[H][H] | 398 ± 2 | 128 ± 2
C[C@@H]1C[C@@](C)(O)NS1 -> CC(=O)CC(C)SN | 163 ± 2 | 12 ± 2
C[C@@H]1C[C@@](C)(O)NS1 -> CC1=NSC(C)C1.O | 220 ± 2 | 18 ± 2
C[C@@H]1C[C@@](C)(O)NS1 -> C.CC1CC(O)=NS1 | 395 ± 2 | 22 ± 2
CCOC([SiH3])C(=S)S -> CC=O.[SiH3]C=C(S)S | 196 ± 2 | 47 ± 2
CCOC([SiH3])C(=S)S -> CCOC([SiH3])=C(S)S | 209 ± 2 | 23 ± 2
CCOC([SiH3])C(=S)S -> CC[OH+]/C=C(/[S-])S[SiH3] | 223 ± 2 | 142 ± 2
CCOC([SiH3])C(=S)S -> CCOC(C=S)[SiH2]S | 262 ± 2 | -68 ± 2
CCOC([SiH3])C(=S)S -> CCOC([SiH3])=C=S.S | 292 ± 2 | 122 ± 2
CCOC([SiH3])C(=S)S -> C=C.OC([SiH3])C(=S)S | 302 ± 2 | 78 ± 2
F[C@@]12CC[C@@H](C1)O2 -> C=CCCC(=O)F | 184 ± 2 | -96 ± 2
F[C@@]12CC[C@@H](C1)O2 -> C=C(F)CCC=O | 228 ± 3 | -28 ± 2
C=N[C@@H](C)[C@H](C)NC -> C/C=N/C.C/C=N/C | 204 ± 2 | 57 ± 2
C=N[C@@H](C)[C@H](C)NC -> C=CC(C)N=C.CN | 309 ± 2 | 91 ± 2
C=N[C@@H](C)[C@H](C)NC -> C.C=NC(C)/C=N/C | 367 ± 9 | 59 ± 2
C=N[C@@H](C)[C@H](C)NC -> C.C=N/C(C)=C\NC | 409 ± 2 | 71 ± 2
C=N[C@@H](C)[C@H](C)NC -> CN[C@H]1CCN[C@H]1C | 426 ± 2 | -41 ± 2
C=C1C(=O)C=NN1C -> CN1N=CC2=C1CO2 | 285 ± 2 | 177 ± 2
C=C1C(=O)C=NN1C -> C=C1C([O-])=C=[NH+]N1C | 350 ± 2 | 189 ± 2
C=C1C(=O)C=NN1C -> [C-]#[N+]N(C)C(=C)C=O | 350 ± 3 | 168 ± 2
C=C1C(=O)C=NN1C -> C=CC(=O)/C=N\N=C | 405 ± 9 | 100 ± 2